Calculated reaction path (electronic energies, gas phase; machine-learned potential, ±0.7 kcal/mol)

C=C(Cl)/C(CF)=N\CN → C/C(Cl)=C(CF)\N=C\N ([1,5] hydrogen shift)

Start (Å)
C 0.19 -2.21 -0.43
C -0.75 -1.28 -0.28
Cl -2.32 -1.49 -0.99
C -0.58 -0.02 0.50
C -1.63 0.26 1.54
F -1.82 -0.86 2.33
N 0.36 0.83 0.36
C 1.36 0.70 -0.69
N 1.78 1.98 -1.21
H 1.15 -2.07 0.03
H -0.00 -3.12 -0.98
H -2.58 0.51 1.08
H -1.28 1.08 2.17
H 2.23 0.21 -0.24
H 1.02 0.08 -1.52
H 1.00 2.44 -1.66
H 2.08 2.58 -0.46

Saddle point (Å), 30.9 kcal/mol above the start
C 0.39 -1.71 -0.84
C -0.75 -1.27 -0.15
Cl -2.30 -1.88 -0.64
C -0.72 -0.06 0.57
C -1.93 0.41 1.34
F -2.26 -0.50 2.32
N 0.23 0.83 0.40
C 1.36 0.58 -0.33
N 1.93 1.68 -1.00
H 1.28 -1.94 -0.27
H 0.23 -2.36 -1.69
H -2.79 0.52 0.68
H -1.69 1.36 1.81
H 2.12 -0.05 0.14
H 0.95 -0.42 -1.14
H 1.30 2.48 -0.98
H 2.85 1.93 -0.68

Product (Å), -17.3 kcal/mol from the start
C 0.16 -1.40 -1.78
C -0.83 -1.08 -0.71
Cl -2.12 -2.25 -0.59
C -0.82 0.01 0.08
C -1.87 0.35 1.08
F -1.29 0.37 2.35
N 0.19 0.98 -0.03
C 1.31 0.73 0.53
N 2.37 1.57 0.44
H 0.73 -2.29 -1.52
H -0.35 -1.60 -2.72
H -2.67 -0.37 1.09
H -2.25 1.35 0.89
H 1.49 -0.19 1.09
H 0.85 -0.57 -1.91
H 2.18 2.50 0.10
H 3.09 1.49 1.15

Bond lengths, start to saddle to product (Å; atoms in order): C8–H15 1.09, 1.35, 2.81; C1–H15 2.67, 1.44, 1.09


COO/C(=C/O)SC(=O)SC → COC(O)C(=O)SC(=O)SC ([1,3] shift of a group)

Start (Å)
C 2.65 1.99 -0.98
O 1.46 2.56 -0.46
O 1.04 1.63 0.62
C -0.28 1.38 0.40
C -1.15 1.84 1.31
O -2.46 1.52 1.28
S -0.76 0.42 -0.99
C -0.66 -1.21 -0.25
O -0.36 -1.44 0.88
S -1.09 -2.44 -1.45
C -0.88 -3.89 -0.41
H 2.99 2.70 -1.73
H 3.40 1.89 -0.20
H 2.45 1.02 -1.43
H -0.79 2.46 2.12
H -2.90 1.92 2.03
H -1.17 -4.74 -1.01
H -1.52 -3.82 0.47
H 0.15 -3.98 -0.10

Saddle point (Å), 9.6 kcal/mol above the start
C 2.99 2.22 -0.23
O 1.69 2.48 -0.61
O 0.72 0.99 0.52
C -0.50 1.10 0.33
C -1.25 2.02 1.07
O -2.57 2.13 0.93
S -1.37 0.17 -0.94
C -0.90 -1.47 -0.41
O -0.35 -1.74 0.62
S -1.42 -2.66 -1.61
C -0.90 -4.15 -0.73
H 3.58 3.04 -0.64
H 3.10 2.23 0.86
H 3.36 1.28 -0.64
H -0.73 2.66 1.77
H -2.91 2.82 1.51
H -1.26 -4.99 -1.32
H -1.34 -4.16 0.26
H 0.18 -4.18 -0.65

Product (Å), -70.7 kcal/mol from the start
C 1.55 2.87 -0.37
O 0.14 2.72 -0.41
O 0.87 0.17 1.10
C -0.16 0.64 0.73
C -0.41 2.15 0.74
O -1.77 2.38 0.74
S -1.52 -0.27 -0.02
C -0.80 -1.93 0.13
O -0.44 -2.41 1.17
S -0.77 -2.73 -1.43
C -0.21 -4.35 -0.87
H 1.83 3.40 -1.27
H 1.85 3.44 0.51
H 2.05 1.90 -0.35
H 0.10 2.55 1.63
H -1.91 3.27 0.41
H -0.16 -4.98 -1.76
H -0.92 -4.76 -0.17
H 0.77 -4.27 -0.41

Bond lengths, start to saddle to product (Å; atoms in order): O2–O3 1.49, 2.11, 3.06; O2–C5 3.24, 3.42, 1.40